Isomers by computed energy, kcal/mol (electronic energies, gas phase; best shapes found; machine-learned potential)

CN1CC(=O)C(C)(S)C1 < CN1C=C(O)C(C)(S)C1 < CN1C[C@]2(C)S[C@]2(O)C1 < C=NCC(C)(S)C(=C)O < CC(=S)C(=O)CN(C)C < C/C(S)=C\N(C)CC=O < C=C(S)CN(C)CC=O < CC(=S)CN(C)C[C]O
0, 10 ± 1, 12 ± 1, 18 ± 1, 19 ± 1, 23 ± 1, 25 ± 1, 69 ± 1

C/C=C(/O)NC(=N)C(O)Cl < C=C[C@@](N)(O)C(=N)[C@H](O)Cl < C=C[C@]1(O)N[C@@]1(N)[C@H](O)Cl < C=C=C(O)C(N)(N)C(O)Cl
0, 10 ± 1, 19 ± 1, 23 ± 1

CC1(C)[SiH2][NH+]([S-])C(F)S1 < CC(C)([SiH3])S/C(F)=N\S < CC(C)([SiH3])SC(F)N=S
0, 13 ± 2, 36 ± 2

C=C1COC(=O)C(O)(CC)S1 < C=C[C@H]1OC(=O)[C@](S)(CC)O1 < C=C=COC(=O)C(O)(S)CC < C=C=COC(O)(S)C(=O)CC
0, 3 ± 1, 29 ± 1, 41 ± 1

CNC(=N)CC(C)C#N < C=C(/N=N/C=C\C)NC < CC=C=NN/C(C)=N\C < C/C=C1\CC(NC)=[NH+][N-]1 < C=C(NC)NN=C=CC < C=C(/N=N/[C]CC)NC
0, 48 ± 1, 55 ± 1, 56 ± 1, 63 ± 1, 69 ± 1

CC1(N)CCNC(=O)C1 < CC(=N)CCNC(C)=O < CCNC(=O)CC(C)=N < C=CC(C)(N)CC(N)=O < CC(C)(N)CCN=C=O < CC1(N)C=C(O)NCC1 < CC(N)(CC=N)CC=O < CC(N)(C=C=O)CCN
0, 8 ± 1, 10 ± 1, 13 ± 1, 14 ± 1, 22 ± 1, 34 ± 1, 39 ± 1

CN(N)CC/N=C/PCl < CN(N)CC/N=C(/P)Cl < CN(N)CCNC(=P)Cl
0, 11 ± 1, 13 ± 1

CCCC(N)CC(C)=O < CCCC(N)/C=C(/C)O < CCC[C@H]1N[C@@H]1[C@@H](C)O
0, 6 ± 1, 22 ± 1

CC1CC(=O)CP1Cl < CC1(C)C(=O)CP1Cl < C=C(O)C/C(C)=P/Cl < C=C(C)C1(O)CP1Cl < C[C@]12C[C@@]1(O)CP2Cl < CP(Cl)C1(C)CC1=O
0, 13 ± 1, 29 ± 1, 34 ± 1, 35 ± 1, 40 ± 1

COC(=N)C(O)(S)CC=O < CO[C@]1(N)OC=C[C@]1(O)S < COC(=N)[C@]1(S)C[C@@H](O)O1
0, 8 ± 1, 11 ± 1